Calculated reaction energies (electronic energies, gas phase; reactants and products apart; closed-shell steps only; ±0.5 kcal/mol)

Reactant: C#N.CCCOC
Product: CCC(C=N)OC
Reaction energy: -10 kcal/mol

Reactant: C#N.CCCOC
Product: CCC/N=C\OC
Reaction energy: -13 kcal/mol

Reactant: C#N.CCCOC
Product: CC#N.CCCO
Reaction energy: -18 kcal/mol

Reactant: C#N.CCCOC
Product: COCCCC=N
Reaction energy: -8 kcal/mol

Reactant: C#N.CCCOC
Product: COCC(C)C=N
Reaction energy: -9 kcal/mol

Reactant: C#N.CCCOC
Product: CCCOCC=N
Reaction energy: -10 kcal/mol

Reactant: C#N.COCN
Product: COCNC=N
Reaction energy: -15 kcal/mol

Reactant: C#N.COCN
Product: CO/C=N\CN
Reaction energy: -10 kcal/mol

Reactant: C#N.COCN
Product: C=NCOCN
Reaction energy: -5 kcal/mol

Reactant: C#N.COCN
Product: C/N=C\OCN
Reaction energy: -14 kcal/mol

Reactant: C#N.COCN
Product: N=CCOCN
Reaction energy: -9 kcal/mol

Reactant: C#N.COCC1CCC1
Product: COCC1CCCC=N1
Reaction energy: -30 kcal/mol

Reactant: C#N.COCC1CCC1
Product: CO/C=N\CC1CCC1
Reaction energy: -12 kcal/mol

Reactant: C#N.COCC1CCC1
Product: COC[C@@H]1C[C@@H](C=N)C1
Reaction energy: -10 kcal/mol

Reactant: C#N.COCC1CCC1
Product: [CH]N[C@H]1CC[C@@H]1COC
Reaction energy: 30 kcal/mol

Reactant: C#N.COCC1CCC1
Product: COC(C=N)C1CCC1
Reaction energy: -10 kcal/mol

Reactant: C#N.COCc1ccc(C(F)(F)F)cc1
Product: COCC1=C[C@H]2C=N[C@@H]1C=C2C(F)(F)F
Reaction energy: 20 kcal/mol

Reactant: C#N.COCc1ccc(C(F)(F)F)cc1
Product: COCC1=C[C@H]2N=C[C@@H]1C=C2C(F)(F)F
Reaction energy: 21 kcal/mol

Reactant: C#N.COCc1ccc(C(F)(F)F)cc1
Product: CO/C=C1\C=CC(C(F)(F)F)=CC1C=N
Reaction energy: 17 kcal/mol

Reactant: C#N.COCc1ccc(C(F)(F)F)cc1
Product: C=NC1C=C(C(F)(F)F)C=C/C1=C\OC
Reaction energy: 25 kcal/mol

Reactant: C#N.COCc1ccc(C(F)(F)F)cc1
Product: COC[C@@]1(C#N)C=C[C@@H](C(F)(F)F)C=C1
Reaction energy: 7 kcal/mol